Computed activation energies (gas phase, no zero-point energy; closed-shell steps only; machine-learned potential)

**[SiH3][C@H]1C[C@H]2CCC[C@@H]1C2**

| product | barrier (kJ/mol) |
|---|---|
| C[C@H]1CCC[C@@H](C=[SiH2])C1 | 385 ± 9 |
| [SiH3][C@@H]1CC[C@@H]2CC[C@H]1C2 | 451 ± 3 |
| C1C[C@@H]2CC[SiH2][C@H](C1)C2 | 454 ± 9 |
| C[C@H]([SiH3])[C@H]1CC=CCC1 | 469 ± 3 |
| CC1CCCC=C([SiH3])C1 | 472 ± 3 |
| C[C@@H]1CCC=C[C@@H]([SiH3])C1 | 485 ± 3 |